Calculated start, saddle point and product (electronic energies, gas phase; ±1.9 kJ/mol)

C/[O+]=C(\O)CCl → C[OH+]C(=O)CCl ([1,3] shift of a group)

Start (Å)
C -0.72 1.35 0.96
C -0.05 0.19 0.31
O 0.79 -0.56 0.92
O -0.34 -0.04 -0.89
C 0.29 -1.18 -1.59
Cl -0.20 1.51 2.63
H -0.47 2.25 0.41
H -1.80 1.20 0.92
H 0.91 -0.24 1.84
H -0.08 -1.10 -2.61
H -0.05 -2.10 -1.11
H 1.36 -1.07 -1.54

Saddle point (Å), 228 kJ/mol above the start
C -0.96 1.55 0.79
C -0.39 0.43 -0.03
O 0.52 -0.38 0.52
O -0.68 0.20 -1.17
C 0.85 -1.68 -1.20
Cl -0.33 1.57 2.45
H -0.71 2.49 0.31
H -2.04 1.44 0.82
H 0.72 -0.16 1.46
H 0.39 -1.38 -2.12
H 0.39 -2.45 -0.59
H 1.89 -1.43 -1.01

Product (Å), 88 kJ/mol from the start
C -1.08 1.50 0.59
C -0.70 0.40 -0.35
O 0.63 -0.18 0.03
O -1.20 -0.01 -1.32
C 1.06 -1.46 -0.59
Cl -0.50 1.18 2.24
H -0.64 2.43 0.24
H -2.17 1.58 0.59
H 0.78 -0.09 1.00
H 0.80 -1.37 -1.64
H 0.52 -2.27 -0.11
H 2.13 -1.51 -0.44

Changing bonds at start, saddle and product (Å; atoms numbered as listed): O4–C5 1.48, 2.43, 2.78; O3–C5 2.64, 2.19, 1.49


NSC(=O)OCS → C=S.NSC(=O)O

Start (Å)
N 1.99 2.13 0.88
S 0.80 2.03 -0.29
C 0.06 0.46 0.06
O 0.40 -0.28 0.94
O -0.94 0.24 -0.81
C -1.62 -1.01 -0.62
S -0.74 -2.42 -1.29
H 2.68 1.39 0.78
H 1.60 2.10 1.81
H -2.54 -0.91 -1.19
H -1.83 -1.15 0.43
H 0.12 -2.53 -0.27

Saddle point (Å), 128 kJ/mol above the start
N 2.12 1.87 0.93
S 0.75 2.07 -0.02
C 0.00 0.48 -0.05
O 0.54 -0.45 0.65
O -1.03 0.37 -0.76
C -1.81 -1.20 -0.75
S -0.70 -2.49 -0.90
H 2.78 1.22 0.53
H 1.90 1.61 1.88
H -2.46 -0.99 -1.59
H -2.28 -1.05 0.21
H 0.18 -1.38 0.30

Product (Å), 47 kJ/mol from the start
N 2.35 1.92 1.37
S 0.91 2.38 0.62
C 0.10 0.90 0.11
O 0.77 -0.22 0.40
O -0.96 0.95 -0.45
C -2.24 -1.85 -1.20
S -1.01 -2.73 -0.65
H 2.97 1.44 0.74
H 2.18 1.34 2.19
H -3.10 -2.33 -1.65
H -2.23 -0.77 -1.13
H 0.24 -0.98 0.08

Bond lengths, start to saddle to product (Å; atoms in order): O5–C6 1.43, 1.76, 3.16; S7–H12 1.34, 1.85, 2.27; O4–H12 2.57, 1.06, 0.98